Calculated start, saddle point and product (gas phase, electronic energies; machine-learned potential, ±0.8 kcal/mol)

CC(=O)CC(=O)Cc1cccs1 → CC(=O)C/C(O)=C\c1cccs1

22
reactant, positions in Å
C -1.723 1.052 1.016
C -1.900 -0.435 0.728
O -2.579 1.673 1.599
C -0.447 1.714 0.544
C -0.193 1.523 -0.940
C 1.230 1.685 -1.394
O -1.098 1.264 -1.703
C -0.628 -1.213 0.621
C -0.001 -1.657 -0.511
C 1.232 -2.315 -0.246
C 1.524 -2.356 1.087
S 0.298 -1.607 2.020
H -2.423 -0.494 -0.228
H -2.563 -0.832 1.494
H 0.400 1.321 1.110
H -0.519 2.784 0.748
H 1.650 2.612 -1.006
H 1.282 1.672 -2.478
H 1.819 0.862 -0.986
H -0.415 -1.509 -1.498
H 1.865 -2.745 -1.007
H 2.376 -2.802 1.569

22
transition state, 57.4 kcal/mol above the reactant
C -1.948 0.817 1.151
C -1.810 -0.536 0.895
O -2.946 1.484 1.468
C -0.615 1.666 0.857
C -0.134 1.376 -0.487
C 1.282 1.265 -0.872
O -0.990 1.300 -1.445
C -0.531 -1.140 0.538
C -0.137 -1.728 -0.647
C 1.187 -2.235 -0.635
C 1.817 -2.026 0.564
S 0.774 -1.265 1.687
H -1.886 1.219 -1.052
H -2.678 -1.171 1.021
H 0.175 1.547 1.593
H -0.978 2.696 0.858
H 1.794 2.188 -0.594
H 1.389 1.067 -1.933
H 1.733 0.457 -0.288
H -0.795 -1.774 -1.502
H 1.661 -2.716 -1.477
H 2.824 -2.294 0.836

22
product, +7.8 kcal/mol relative to the reactant
C -1.584 0.598 0.560
C -1.494 -0.693 0.906
O -2.796 1.200 0.494
C -0.401 1.473 0.252
C -0.554 2.100 -1.121
C 0.517 1.831 -2.133
O -1.536 2.773 -1.374
C -0.212 -1.403 1.034
C 0.429 -2.187 0.112
C 1.660 -2.720 0.585
C 1.936 -2.333 1.866
S 0.702 -1.329 2.496
H -2.705 1.993 -0.057
H -2.412 -1.226 1.116
H 0.520 0.902 0.329
H -0.370 2.292 0.976
H 1.485 2.141 -1.737
H 0.302 2.350 -3.061
H 0.576 0.755 -2.305
H 0.024 -2.372 -0.871
H 2.307 -3.358 0.004
H 2.793 -2.589 2.466

Changing bonds at start, saddle and product (Å; atoms numbered as listed): C2–H13 1.09, 2.62, 3.10; O3–H13 2.84, 2.75, 0.97